Dissociation, calculated barrier and reaction energy (gas phase, electronic energies; products in contact; closed-shell steps only)

barrier, reaction energy in kcal/mol
CNC(O)(Cl)CF | C/[NH+]=C(\O)CF.[Cl-] | 13 ± 1 | 0 ± 1
CN(SS)SCCl | C/N=[S+]/CCl.[S-]S | 40 ± 2 | 36 ± 2
C#CSC(C)(N)OC | C#C[S-].COC(C)=[NH2+] | 22 ± 1 | 11 ± 1
CC(CO)(N=O)NN | C/C(CO)=N/[O-].N=[NH2+] | 48 ± 2 | 40 ± 2